Calculated reactions, lowest barriers found (gas phase, no zero-point energy; products apart; closed-shell steps only; machine-learned potential)

COC(=O)C(O)c1ccccc1

| product | barrier (kcal/mol) | reaction energy (kcal/mol) |
|---|---|---|
| CO.O=Cc1ccccc1.[C-]#[O+] | 58.7 ± 0.5 | +29.4 ± 0.5 |
| CO/C(O)=C(\O)c1ccccc1 | 76.8 ± 0.5 | +25.8 ± 0.5 |
| COC(=O)[C@H]1O[C@]12C=CC=CC2 | 82.9 ± 0.5 | +44.5 ± 0.5 |
| COC(=O)C=O.c1ccccc1 | 94.0 ± 0.5 | +22.9 ± 0.5 |
| C=O.O[C]C(O)c1ccccc1 | 107.5 ± 0.5 | +85.7 ± 0.5 |

* * *

OB(O)C(c1ccccc1)C1CCC1

| product | barrier (kcal/mol) | reaction energy (kcal/mol) |
|---|---|---|
| C=C.C=CC(B(O)O)c1ccccc1 | 68.5 ± 2.2 | +22.6 ± 1.0 |

* * *

CC(=O)OC(c1ccccc1)P(C)C

| product | barrier (kcal/mol) | reaction energy (kcal/mol) |
|---|---|---|
| CP(C)[C@H]1O[C@]2(C)O[C@H]3C=C[C@@H]2C1=C3 | 80.3 ± 1.0 | +68.8 ± 1.1 |

* * *

ClCC(c1ccccc1)C1CC1

| product | barrier (kcal/mol) | reaction energy (kcal/mol) |
|---|---|---|
| C=CCC(CCl)c1ccccc1 | 71.9 ± 2.2 | -5.9 ± 0.8 |
| C=C(C)C(CCl)c1ccccc1 | 73.1 ± 2.2 | -8.2 ± 0.8 |